Partners for C=CCCCl: lowest calculated barriers found (electronic energies, gas phase; relative to separate molecules; closed-shell steps only; from a machine-learned potential, ±0.02 eV)

barrier and reaction energy in eV
1,3-butadiene → ClCCC1CC=CCC1   1.07   -1.92
vinyl alcohol → CC(CC=O)CCCl   1.18   -1.43
hydroxylamine → CC(CCCl)ON   2.06   -0.90
hydrazine → CC(CCCl)NN   2.13   -0.96